Computed activation energies (electronic energies, gas phase; relative to separate molecules; closed-shell steps only; machine-learned potential)

{
 "reactant": "C[C@@H](F)[C@@](C)(S)/C=C/S",
 "reactions_kcal_mol": [
  {
   "product": "C/C(=C/C(S)S)C(C)F",
   "barrier": 48,
   "error": 1,
   "type": "[1,3] shift of a group"
  },
  {
   "product": "C/C(=C\\C=S)C(C)F.S",
   "barrier": 55,
   "error": 1,
   "type": "loss of hydrogen sulfide"
  },
  {
   "product": "C/C(=C/C=S)C(C)F.S",
   "barrier": 55,
   "error": 1,
   "type": "loss of hydrogen sulfide"
  },
  {
   "product": "C[C@@H](F)[C@@](C)(S)CC=S",
   "barrier": 58,
   "error": 1,
   "type": "[1,3] hydrogen shift"
  },
  {
   "product": "C=CC(C)(S)/C=C/S.F",
   "barrier": 64,
   "error": 1,
   "type": "loss of hydrogen fluoride"
  },
  {
   "product": "CC(=S)/C=C/S.CCF",
   "barrier": 73,
   "error": 2
  }
 ]
}


{
 "reactant": "COC(=S)OCC=S",
 "reactions_kcal_mol": [
  {
   "product": "C=CSSC(=O)OC",
   "barrier": 26,
   "error": 1,
   "type": "[3,3] sigmatropic shift"
  },
  {
   "product": "COC1(S)OC=CS1",
   "barrier": 36,
   "error": 1
  },
  {
   "product": "COC(=O)SCC=S",
   "barrier": 50,
   "error": 1,
   "type": "[1,3] shift of a group"
  },
  {
   "product": "CSC(=O)OCC=S",
   "barrier": 54,
   "error": 1,
   "type": "[1,3] shift of a group"
  },
  {
   "product": "C=C=S.COC(=O)S",
   "barrier": 54,
   "error": 1
  },
  {
   "product": "COC(=S)O/C=C/S",
   "barrier": 57,
   "error": 1,
   "type": "[1,3] hydrogen shift"
  }
 ]
}


{
 "reactant": "C=CC(=C)C1(NO)CCC1",
 "reactions_kcal_mol": [
  {
   "product": "C=C1C(C)ONC12CCC2",
   "barrier": 58,
   "error": 1
  },
  {
   "product": "C/C=C1\\CONC12CCC2",
   "barrier": 75,
   "error": 1
  },
  {
   "product": "C=CC(=C)/C(CCC)=N/O",
   "barrier": 87,
   "error": 1
  }
 ]
}


{
 "reactant": "ClC1=N[C]CC1.NC1=CC(=S)C1",
 "reactions_kcal_mol": [
  {
   "product": "NC1=C(C2CCC(Cl)=N2)C(=S)C1",
   "barrier": 0,
   "error": 2,
   "type": "addition"
  }
 ]
}


{
 "reactant": "C=CC1(C)CCNC1",
 "reactions_kcal_mol": [
  {
   "product": "C=CC1(C)[CH-]C[NH2+]C1",
   "barrier": 75,
   "error": 1,
   "type": "hydrogen shift"
  },
  {
   "product": "C=C.CC1=CNCC1",
   "barrier": 77,
   "error": 1,
   "type": "loss of ethylene"
  },
  {
   "product": "C[C@@H]1[C@@H]2CNC[C@]12C",
   "barrier": 80,
   "error": 2
  },
  {
   "product": "CC12CCN(CC1)C2",
   "barrier": 97,
   "error": 1
  },
  {
   "product": "C=CC(C)CCN=C",
   "barrier": 99,
   "error": 1
  },
  {
   "product": "C=CC(C)(C)CN=C",
   "barrier": 106,
   "error": 1
  }
 ]
}


{
 "reactant": "CO/C=C(C)\\C=C/Cl",
 "reactions_kcal_mol": [
  {
   "product": "CO[C@@H]1C(C)=C[C@H]1Cl",
   "barrier": 57,
   "error": 1,
   "type": "ring closure (ring of 4)"
  },
  {
   "product": "C/C(C=O)=C/C(C)Cl",
   "barrier": 64,
   "error": 1,
   "type": "[1,5] shift of a group"
  },
  {
   "product": "C=[O+][CH-]/C(C)=C\\CCl",
   "barrier": 64,
   "error": 1,
   "type": "[1,6] hydrogen shift"
  },
  {
   "product": "COC1C/C1=C\\CCl",
   "barrier": 74,
   "error": 2
  },
  {
   "product": "CC(=O)C(C)/C=C\\Cl",
   "barrier": 75,
   "error": 1
  },
  {
   "product": "CC1=COCC1CCl",
   "barrier": 93,
   "error": 1
  }
 ]
}


{
 "reactant": "C=C=C(C)ON.CC(Cl)C(=S)S",
 "reactions_kcal_mol": [
  {
   "product": "C=C=C(C)O[NH2+][C@@]([S-])(S)[C@@H](C)Cl",
   "barrier": 10,
   "error": 1,
   "type": "addition"
  },
  {
   "product": "C=C[C@@](C)(ON)SC(=S)[C@H](C)Cl",
   "barrier": 18,
   "error": 1,
   "type": "addition"
  },
  {
   "product": "C/C(=C\\CS/C(S)=C(\\C)Cl)ON",
   "barrier": 28,
   "error": 1,
   "type": "addition"
  }
 ]
}


{
 "reactant": "CC1(C)CC/C(=C\\C2CO2)C1",
 "reactions_kcal_mol": [
  {
   "product": "CC1(C)CC=C(/C=C\\CO)C1",
   "barrier": 45,
   "error": 1
  },
  {
   "product": "CC1(C)CC/C(=C\\CC=O)C1",
   "barrier": 48,
   "error": 2
  },
  {
   "product": "CC1(C)CC=C(/C=C/CO)C1",
   "barrier": 57,
   "error": 1
  },
  {
   "product": "CC1(C)CCC(/C=C\\C=O)C1",
   "barrier": 62,
   "error": 2
  },
  {
   "product": "CO/C=C/C1=CCC(C)(C)C1",
   "barrier": 71,
   "error": 1
  },
  {
   "product": "C=C(C)CCC(=C)CC1CO1",
   "barrier": 71,
   "error": 1
  }
 ]
}